Computed reactions, easiest found (gas phase, no zero-point energy; products apart; closed-shell steps only; machine-learned potential)

Reactions of N#CCC(=O)C1CC1
→ N#C/C=C(/O)C1CC1: barrier 59.6 ± 0.6 kcal/mol; energy change +6.2 ± 0.6 kcal/mol
→ C/C=C/C(=O)CC#N: barrier 61.0 ± 2.1 kcal/mol; energy change -6.5 ± 0.6 kcal/mol
→ C=C/C=C(\O)CC#N: barrier 63.6 ± 2.1 kcal/mol; energy change +2.4 ± 0.6 kcal/mol
→ N#CCC(O)=C1CC1: barrier 77.6 ± 0.6 kcal/mol; energy change +21.7 ± 0.6 kcal/mol
→ C=C=N.O=C=C1CC1: barrier 80.3 ± 0.6 kcal/mol; energy change +65.4 ± 0.6 kcal/mol
→ N=C=CC(=O)C1CC1: barrier 83.8 ± 0.6 kcal/mol; energy change +19.5 ± 0.6 kcal/mol